Computed activation energies (electronic energies, gas phase; relative to separate molecules; closed-shell steps only; machine-learned potential)

C/C=N\C(=N)SN
- C=C/N=C(\N)SN: activation energy 125 ± 2 kJ/mol  ([1,5] hydrogen shift)
CC(=O)C[C@H]1CC[C@H](N(C)C)C1=O
- C/C(O)=C/[C@H]1CC[C@H](N(C)C)C1=O: activation energy 316 ± 4 kJ/mol  ([1,3] hydrogen shift)
ClC#C[SiH]1CP1
- C=P[SiH2]C#CCl: activation energy 182 ± 9 kJ/mol
- C[Si](=P)C#CCl: activation energy 251 ± 9 kJ/mol
- C#CCl.C1[SiH]=P1: activation energy 317 ± 2 kJ/mol
N#CCF.[CH2-][S+](C)C
- [CH2-][S+](C)CC(=N)CF: activation energy 63 ± 2 kJ/mol  (addition)
- C[S+](C)C/N=[C-]\CF: activation energy 173 ± 3 kJ/mol  (addition)